Isomers by computed energy, kcal/mol (electronic energies, gas phase; best shapes found; machine-learned potential)

| isomer | energy |
|---|---|
| CSC1C=COCC1 | 0.0 |
| CSC1=CCOC1C | 3.9 ± 0.6 |
| C=CC(CC=O)SC | 6.4 ± 0.6 |
| C=COC/C=C/SC | 23.3 ± 0.6 |

---

| isomer | energy |
|---|---|
| COC1([O-])C=CC(=O)C=C1 | 0.0 |
| COC1C=C([O-])C=CC1=O | 0.4 ± 0.4 |
| [O-]C1=C[C@H]2CO[C@@]2(O)C=C1 | 8.9 ± 0.4 |

---

| isomer | energy |
|---|---|
| C=C=N/C=C/C | 0.0 |
| C=C1C(=N)C1C | 19.7 ± 0.4 |
| C=C1N/C1=C\C | 22.8 ± 0.4 |
| C/C=C1/C2CN12 | 30.6 ± 0.4 |

---

| isomer | energy |
|---|---|
| CC(=O)N/C=C/C=C1/OC=CC1CC=O | 0.0 |
| C=COC(/C=C/NC(C)=O)c1ccco1 | 7.1 ± 1.1 |
| C=COC(C/C=N\C(C)=O)c1ccco1 | 14.6 ± 1.1 |

---

| isomer | energy |
|---|---|
| CC(=O)C(P)C(C)=S | 0.0 |
| CC(=S)/C(P)=C(\C)O | 5.4 ± 0.6 |
| CC1=C(P)C(C)(O)S1 | 5.8 ± 0.6 |
| C/C(O)=C1/PC1(C)S | 15.1 ± 0.6 |

---

| isomer | energy |
|---|---|
| C=COC(/C=C/C(C)=O)CF | 0.0 |
| C=COC(/C=C/CC=O)CF | 8.5 ± 0.8 |
| O=CC[C@@H](/C=C/CF)[C@H]1CO1 | 12.6 ± 0.8 |
| C=CO[C@H](/C=C/[C@H]1CO1)CF | 28.0 ± 0.8 |